Computed reactions, easiest found (electronic energies, gas phase; relative to the pair in contact; products in contact; from a machine-learned potential, ±0.8 kcal/mol)

C=C(C)CC(=O)OC.C=[N+]([O-])[O-]

| product | barrier (kcal/mol) | reaction energy (kcal/mol) |
|---|---|---|
| C=C(C)/C=C(\[O-])OC.C[N+](=O)[O-] | 15.0 | -1.5 |
| C=C(C)CC(=O)[O-].CC[N+](=O)[O-] | 59.1 | -27.8 |